Computed reactions, easiest found (gas phase, electronic energies; relative to separate molecules; from a machine-learned potential)

**COC(=O)/C=C/Oc1ccccc1.O=[O+][O-]**
1. COC(=O)[C@H]1OOO[C@@H]1Oc1ccccc1; barrier 2.7 ± 0.7 kcal/mol, ΔE = -53.0 ± 0.7 kcal/mol  ([3+2] cycloaddition)
2. COC(=O)/C=C/O[C@]12C=CC=C[C@H]1OOO2; barrier 13.8 ± 0.7 kcal/mol, ΔE = -26.6 ± 0.7 kcal/mol  (cycloaddition)
3. COC(=O)/C=C/OC1=C[C@H]2OOO[C@H]2C=C1; barrier 13.9 ± 0.7 kcal/mol, ΔE = -22.8 ± 0.8 kcal/mol  (cycloaddition)
4. O=C(/C=C/Oc1ccccc1)OCOOO; barrier 26.5 ± 2.1 kcal/mol, ΔE = -51.2 ± 0.6 kcal/mol  (addition)